Calculated reactions, lowest barriers found (gas phase, electronic energies; products apart; closed-shell steps only; machine-learned potential)

{"reactant": "CC(C)=C=C(C)CS", "reactions_kcal_mol": [{"product": "C=S.CC#CC(C)C", "barrier": 42.2, "reaction_energy": 28.9, "error": 0.6}, {"product": "C=C(C)C(S)=C(C)C", "barrier": 50.1, "reaction_energy": -12.5, "error": 0.6, "type": "[1,3] shift of a group"}, {"product": "CC1=C(C(C)C)SC1", "barrier": 63.2, "reaction_energy": -12.6, "error": 2.1}, {"product": "C=S.CC=C=C(C)C", "barrier": 79.1, "reaction_energy": 29.4, "error": 0.6}]}

{"reactant": "C[C@@]1(O)C[C@@H]1CO", "reactions_kcal_mol": [{"product": "CC(=O)C(C)CO", "barrier": 67.6, "reaction_energy": -24.3, "error": 0.3}, {"product": "CC(C)(O)/C=C/O", "barrier": 73.0, "reaction_energy": -11.4, "error": 0.3}, {"product": "CC(C)(O)C1CO1", "barrier": 75.1, "reaction_energy": -1.4, "error": 0.3}, {"product": "C=C1CC1(C)O.O", "barrier": 78.8, "reaction_energy": 23.1, "error": 0.3, "type": "loss of water"}, {"product": "CC1=CC1CO.O", "barrier": 84.1, "reaction_energy": 36.1, "error": 0.3, "type": "loss of water"}, {"product": "C=O.CC1(O)CC1", "barrier": 88.5, "reaction_energy": 19.5, "error": 0.4, "type": "loss of formaldehyde"}]}

{"reactant": "CCC1CCN(C)OC1", "reactions_kcal_mol": [{"product": "CC[C@@H]1CO[C@@H](NC)C1", "barrier": 83.1, "reaction_energy": -29.3, "error": 0.7}]}

{"reactant": "C=C(C)N(NC)C(=C)O", "reactions_kcal_mol": [{"product": "C=C([O-])[N+](NC)=C(C)C", "barrier": 24.4, "reaction_energy": 7.0, "error": 0.7, "type": "[1,5] hydrogen shift"}, {"product": "C=C(C)NNC.C=C=O", "barrier": 39.7, "reaction_energy": 14.7, "error": 0.6, "type": "loss of ketene"}, {"product": "C=C(O)N=C(C)C.C=N", "barrier": 42.3, "reaction_energy": -9.8, "error": 0.6}, {"product": "C=C(C)N(NC)C(C)=O", "barrier": 45.5, "reaction_energy": -22.5, "error": 0.6, "type": "[1,3] hydrogen shift"}]}